Easiest reactions found, calculated (gas phase, no zero-point energy; products apart; closed-shell steps only)

Reactions of OB(O)C1=CCCC1C1CC1
1. C=C(C)C1CCC=C1B(O)O; barrier 69.6 ± 2.1 kcal/mol, reaction energy -9.8 ± 0.8 kcal/mol
2. C=CCC1CCC=C1B(O)O; barrier 71.4 ± 2.1 kcal/mol, reaction energy -4.9 ± 0.8 kcal/mol
3. C=C/C(B(O)O)=C(\C)C1CC1; barrier 90.6 ± 0.8 kcal/mol, reaction energy +15.8 ± 0.8 kcal/mol

Reactions of C=CC(C)N(O)C(=C)N
1. C=C/C(C)=N\C(C)=N.O; barrier 46.8 ± 0.8 kcal/mol, reaction energy -37.7 ± 0.6 kcal/mol  (loss of water)
2. C=C1N[C@H](C)[C@@H](C)N1O; barrier 57.1 ± 0.6 kcal/mol, reaction energy -17.9 ± 0.6 kcal/mol
3. CC1=CCC(C)(N)N1O; barrier 71.7 ± 0.6 kcal/mol, reaction energy -23.8 ± 0.6 kcal/mol

Reactions of CC(=O)OC1=CCCC1CCO
1. CC(=O)O[C@H]1[C@@H]2CCO[C@H]1CC2; barrier 72.3 ± 0.5 kcal/mol, reaction energy -13.0 ± 0.5 kcal/mol

Reactions of C[C@H]1PSC[C@@]1(C)P
1. C[C@H]1P2SC[C@]12C.P; barrier 65.2 ± 2.1 kcal/mol, reaction energy +28.8 ± 0.6 kcal/mol
2. C=CC(C)(P)CSP; barrier 66.6 ± 0.6 kcal/mol, reaction energy +24.4 ± 0.6 kcal/mol
3. CCPSCC(C)=P; barrier 78.5 ± 0.6 kcal/mol, reaction energy +15.8 ± 0.6 kcal/mol
4. CSPC(C)C(C)=P; barrier 86.1 ± 0.6 kcal/mol, reaction energy +14.8 ± 0.6 kcal/mol
5. C[C@H]1PCSP[C@@H]1C; barrier 102.0 ± 2.1 kcal/mol, reaction energy -3.8 ± 0.6 kcal/mol

Reactions of S[C@H]1CCC=C1[C@H]1CO1
1. C1=CC(C2CO2)=CC1.S; barrier 51.7 ± 0.6 kcal/mol, reaction energy +17.9 ± 0.6 kcal/mol  (loss of hydrogen sulfide)
2. O=CCC1=CCCC1S; barrier 52.1 ± 2.1 kcal/mol, reaction energy -20.9 ± 0.6 kcal/mol
3. O[C@@H]1CS[C@H]2CCC=C12; barrier 57.8 ± 2.1 kcal/mol, reaction energy -26.4 ± 0.6 kcal/mol
4. O=C/C=C1\CCCC1S; barrier 65.8 ± 2.1 kcal/mol, reaction energy -22.5 ± 0.6 kcal/mol
5. OC/C=C1\C=CCC1S; barrier 72.2 ± 0.6 kcal/mol, reaction energy -12.0 ± 0.6 kcal/mol
6. OC/C=C1/C=CCC1S; barrier 73.6 ± 0.6 kcal/mol, reaction energy -14.0 ± 0.6 kcal/mol

Reactions of CCCCCC(C)S
1. C/C=C/CCCC.S; barrier 68.2 ± 0.6 kcal/mol, reaction energy +20.1 ± 0.6 kcal/mol  (loss of hydrogen sulfide)
2. C=CCCCCC.S; barrier 69.5 ± 0.6 kcal/mol, reaction energy +22.7 ± 0.6 kcal/mol  (loss of hydrogen sulfide)
3. C/C=C\CCCC.S; barrier 70.0 ± 0.6 kcal/mol, reaction energy +21.3 ± 0.6 kcal/mol  (loss of hydrogen sulfide)
4. CC=S.CCCCC; barrier 79.0 ± 0.6 kcal/mol, reaction energy +22.1 ± 0.6 kcal/mol
5. C.CCCCCC=S; barrier 90.1 ± 2.1 kcal/mol, reaction energy +19.8 ± 0.6 kcal/mol  (loss of methane)
6. C.C=CCCC(C)S; barrier 98.3 ± 2.1 kcal/mol, reaction energy +20.9 ± 0.6 kcal/mol  (loss of methane)

Reactions of C=CC(C)(F)NC(=O)F
1. C=CC(C)(F)N=C=O.F; barrier 46.6 ± 0.6 kcal/mol, reaction energy +16.1 ± 0.6 kcal/mol  (loss of hydrogen fluoride)
2. C=C/C(C)=N/C(=O)F.F; barrier 49.7 ± 0.6 kcal/mol, reaction energy +16.3 ± 0.6 kcal/mol  (loss of hydrogen fluoride)
3. C=C/C(C)=N\C(=O)F.F; barrier 50.3 ± 0.6 kcal/mol, reaction energy +16.6 ± 0.6 kcal/mol  (loss of hydrogen fluoride)
4. C=CC(=C)NC(=O)F.F; barrier 53.5 ± 0.6 kcal/mol, reaction energy +13.1 ± 0.6 kcal/mol  (loss of hydrogen fluoride)
5. C=CC(C)(F)/N=C(/O)F; barrier 55.3 ± 0.6 kcal/mol, reaction energy +20.0 ± 0.6 kcal/mol  ([1,3] hydrogen shift)
6. CC1(F)CCOC(F)=N1; barrier 78.3 ± 0.6 kcal/mol, reaction energy +4.8 ± 0.6 kcal/mol
7. C[C@H]1OC(F)=N[C@]1(C)F; barrier 78.7 ± 0.6 kcal/mol, reaction energy +5.2 ± 0.6 kcal/mol
8. C.C=C/C(F)=N\C(=O)F; barrier 101.3 ± 0.6 kcal/mol, reaction energy +22.1 ± 0.6 kcal/mol  (loss of methane)

Reactions of CCSB(COC)N(C)CN
1. C=N.CCSB(COC)NC; barrier 70.1 ± 0.8 kcal/mol, reaction energy +18.1 ± 0.8 kcal/mol
2. CCS/[B-](COC)=N/C[NH2+]C; barrier 85.9 ± 0.8 kcal/mol, reaction energy +38.5 ± 0.8 kcal/mol  ([1,3] shift of a group)